Easiest reactions found, calculated (gas phase, electronic energies; relative to separate molecules)

**CS.OB(O)c1ccco1**

| product | reaction energy (kcal/mol) | barrier (kcal/mol) | kind |
|---|---|---|---|
| CSC1(B(O)O)C=CCO1 | 1.2 ± 0.7 | 42.5 ± 0.7 | addition |
| CSC1(B(O)O)CC=CO1 | -0.6 ± 0.7 | 49.6 ± 0.7 | addition |
| CS[C@@H]1C=CO[C@H]1B(O)O | 1.2 ± 0.7 | 51.5 ± 0.7 | addition |
| CSC1CC=C(B(O)O)O1 | -3.1 ± 0.7 | 55.6 ± 0.7 | addition |
| OB(O)[C@@H]1C=C[C@@H](CS)O1 | 0.4 ± 0.7 | 69.7 ± 0.7 | addition |

**CC(=O)Oc1ccco1.CO**

| product | reaction energy (kcal/mol) | barrier (kcal/mol) | kind |
|---|---|---|---|
| COC(C)(O)Oc1ccco1 | -5.0 ± 0.5 | 36.7 ± 0.5 | addition |
| COC1(OC(C)=O)C=CCO1 | -11.3 ± 0.4 | 52.3 ± 0.5 | addition |
| COC1C=C(OC(C)=O)OC1 | -2.6 ± 0.4 | 55.0 ± 0.5 | addition |
| CO[C@@H]1C=CO[C@H]1OC(C)=O | -5.8 ± 0.4 | 62.8 ± 0.4 | addition |

**C#Cc1ccco1.CO**

| product | reaction energy (kcal/mol) | barrier (kcal/mol) | kind |
|---|---|---|---|
| CO/C=C/c1ccco1 | -35.7 ± 0.4 | 44.8 ± 0.4 | addition |
| C=C(OC)c1ccco1 | -36.2 ± 0.4 | 46.7 ± 0.4 | addition |
| COC=C=C1CC=CO1 | -1.1 ± 0.4 | 55.9 ± 0.4 | addition |
| C#CC1=CCC(OC)O1 | -6.2 ± 0.4 | 56.0 ± 0.4 | addition |
| C#CC1(OC)CC=CO1 | -1.3 ± 0.4 | 60.5 ± 0.4 | addition |

**CN=[N+]=[N-].Cc1ccco1**

| product | reaction energy (kcal/mol) | barrier (kcal/mol) | kind |
|---|---|---|---|
| CC1=C[C@@H]2N=NN(C)[C@@H]2O1 | -17.1 ± 0.7 | 24.5 ± 0.7 | [3+2] cycloaddition |
| CN1N=N[C@@]2(C)OC=C[C@@H]12 | -14.3 ± 0.7 | 26.3 ± 0.7 | [3+2] cycloaddition |
| CN1N=N[C@@H]2C=CO[C@@]21C | -15.8 ± 0.7 | 26.4 ± 0.7 | [3+2] cycloaddition |
| CC1=C[C@@H]2[C@@H](N=NN2C)O1 | -14.4 ± 0.7 | 27.3 ± 0.7 | [3+2] cycloaddition |

**CN=[N+]=[N-].c1ccc(-c2ccco2)cc1**

| product | reaction energy (kcal/mol) | barrier (kcal/mol) | kind |
|---|---|---|---|
| CN1N=N[C@@H]2C=CC(c3ccco3)=C[C@@H]21 | 4.9 ± 1.1 | 32.6 ± 1.1 | [3+2] cycloaddition |
| CN1N=N[C@@H]2C=CC=C[C@@]21c1ccco1 | 9.5 ± 1.1 | 34.4 ± 1.1 | [3+2] cycloaddition |

**C=COC.NCc1ccco1**

| product | reaction energy (kcal/mol) | barrier (kcal/mol) | kind |
|---|---|---|---|
| CO[C@@H](C)[C@H]1C=CO/C1=C\N | -10.2 ± 0.8 | 43.0 ± 0.8 | addition |
| COCCC1C=CO/C1=C\N | -7.9 ± 0.8 | 47.7 ± 0.8 | addition |
| COCCC1C=CO/C1=C/N | -5.7 ± 0.8 | 50.4 ± 0.8 | addition |
| COCCc1coc(CN)c1 | -21.4 ± 0.8 | 104.3 ± 0.8 | addition |

**C=COC.c1coc(-c2ccco2)c1**

| product | reaction energy (kcal/mol) | barrier (kcal/mol) | kind |
|---|---|---|---|
| CO[C@@H]1C[C@@H]2C=C[C@@]1(c1ccco1)O2 | -7.3 ± 0.6 | 27.2 ± 0.6 | [4+2] cycloaddition |
| C=C(OC)[C@@H]1C=C[C@@H](c2ccco2)O1 | -2.8 ± 0.6 | 57.7 ± 0.6 | addition |
| COC(C)c1coc(-c2ccco2)c1 | -24.0 ± 0.6 | 80.9 ± 0.6 | addition |
| CO[C@@H](C)[C@]1(c2ccco2)C=C=CO1 | 53.1 ± 0.6 | 82.5 ± 0.7 | addition |

**C=COC.CC(=O)Oc1ccco1**

| product | reaction energy (kcal/mol) | barrier (kcal/mol) | kind |
|---|---|---|---|
| CO[C@@H]1C[C@]2(OC(C)=O)C=C[C@H]1O2 | -15.6 ± 0.5 | 26.5 ± 0.5 | [4+2] cycloaddition |
| C=C(OC)C1(OC(C)=O)C=CCO1 | -12.4 ± 0.5 | 52.2 ± 0.5 | addition |

**C=COC.COC(=O)c1ccco1**

| product | reaction energy (kcal/mol) | barrier (kcal/mol) | kind |
|---|---|---|---|
| COC(=O)[C@@]12C=C[C@@H](C[C@H]1OC)O2 | -6.2 ± 0.5 | 28.4 ± 0.5 | [4+2] cycloaddition |
| CO/C=C\C1(C(=O)OC)C=CCO1 | 2.4 ± 0.5 | 59.4 ± 0.5 | addition |

**C=COC.OB(O)c1ccco1**

| product | reaction energy (kcal/mol) | barrier (kcal/mol) | kind |
|---|---|---|---|
| CO[C@@H]1C[C@H]2C=C[C@]1(B(O)O)O2 | -5.3 ± 0.8 | 35.9 ± 0.8 | [4+2] cycloaddition |
| COC(C)OB(O)c1ccco1 | -18.4 ± 0.8 | 42.7 ± 0.8 | addition |
| CO/C=C\C1(B(O)O)C=CCO1 | 3.6 ± 0.8 | 61.2 ± 0.9 | addition |
| C=COC[C@@H]1C=C[C@@H](B(O)O)O1 | 0.7 ± 0.8 | 77.9 ± 0.8 | addition |
| CO[C@@H](C)[C@@]1(B(O)O)C=C=CO1 | 49.7 ± 0.8 | 89.3 ± 0.8 | addition |

**C=COC.CN(C)c1ccco1**

| product | reaction energy (kcal/mol) | barrier (kcal/mol) | kind |
|---|---|---|---|
| CO[C@@H]1C[C@]2(N(C)C)C=C[C@H]1O2 | -8.9 ± 0.8 | 27.0 ± 0.8 | [4+2] cycloaddition |
| CO[C@@H]1C[C@@]2(N(C)C)C=C[C@@H]1O2 | -10.3 ± 0.8 | 32.3 ± 0.8 | [4+2] cycloaddition |
| C=COC[C@@H]1C=C[C@@H](N(C)C)O1 | -5.0 ± 0.8 | 66.6 ± 0.8 | addition |

**C=COC.CC(=O)Nc1ccco1**

| product | reaction energy (kcal/mol) | barrier (kcal/mol) | kind |
|---|---|---|---|
| CO[C@@H](C)[C@@H]1C=CO/C1=N\C(C)=O | -11.4 ± 0.9 | 34.8 ± 0.9 | addition |
| COC(C)O/C(C)=N\c1ccco1 | -3.1 ± 0.9 | 40.5 ± 0.9 | addition |